Computed reactant, transition state and product (electronic energies, gas phase; ±0.5 kcal/mol)

CSC(C)(O)/C(N)=C/O → CC(=O)/C(N)=C/O.CS (loss of methanethiol)

20
reactant, positions in Å
C -1.924 -0.708 1.380
S -0.191 -1.103 1.655
C 0.559 -0.697 0.024
C 2.059 -0.829 0.254
O 0.128 -1.632 -0.955
C 0.156 0.654 -0.516
N -0.991 0.786 -1.366
C 0.843 1.781 -0.292
O 0.472 2.968 -0.819
H -2.296 -1.208 0.490
H -2.071 0.369 1.312
H -2.466 -1.078 2.247
H 2.576 -0.674 -0.691
H 2.415 -0.108 0.987
H 2.288 -1.828 0.626
H 0.236 -2.508 -0.572
H -1.018 0.020 -2.026
H -1.852 0.742 -0.837
H 1.727 1.843 0.322
H -0.286 2.751 -1.387

20
transition state, 38 kcal/mol above the reactant
C -1.977 -0.975 1.491
S -0.307 -1.606 1.819
C 0.784 -0.564 -0.352
C 2.164 -0.689 0.210
O 0.205 -1.628 -0.840
C 0.237 0.699 -0.738
N -1.006 0.802 -1.439
C 0.861 1.880 -0.496
O 0.341 3.027 -0.903
H -2.262 -1.150 0.452
H -2.013 0.095 1.703
H -2.701 -1.472 2.133
H 2.873 -0.596 -0.618
H 2.381 0.071 0.955
H 2.283 -1.671 0.655
H -0.007 -2.122 0.143
H -1.042 0.111 -2.177
H -1.774 0.585 -0.815
H 1.795 1.977 0.036
H -0.471 2.769 -1.383

20
product, -1 kcal/mol relative to the reactant
C -1.629 -0.991 1.785
S -0.442 -2.222 2.378
C 0.812 -0.537 -0.690
C 2.134 -0.512 0.032
O 0.284 -1.595 -1.003
C 0.131 0.724 -1.001
N -1.136 0.712 -1.664
C 0.643 1.938 -0.716
O 0.013 3.068 -1.047
H -2.286 -1.426 1.036
H -1.125 -0.116 1.384
H -2.223 -0.692 2.645
H 2.841 0.165 -0.446
H 1.984 -0.184 1.061
H 2.543 -1.517 0.040
H 0.013 -2.577 1.172
H -1.134 -0.009 -2.375
H -1.862 0.440 -1.012
H 1.578 2.092 -0.200
H -0.773 2.778 -1.543

Changing bonds at start, saddle and product (Å; atoms numbered as listed): S2–C3 1.84, 2.64, 3.72; O5–H16 0.96, 1.12, 2.40; S2–H16 2.67, 1.78, 1.34


CSCC(=N)N → CSCC#N.N (loss of ammonia)

14
reactant, positions in Å
C -0.565 0.866 0.048
C 0.651 0.406 -0.725
N 0.772 -0.798 -1.122
N 1.553 1.433 -0.952
S -1.970 -0.244 0.099
C -1.310 -1.547 1.148
H -0.931 1.793 -0.397
H -0.254 1.104 1.069
H 1.651 -0.931 -1.620
H 1.490 2.238 -0.355
H 2.496 1.164 -1.177
H -0.944 -1.130 2.085
H -2.135 -2.221 1.363
H -0.518 -2.077 0.630

14
transition state, 64 kcal/mol above the reactant
C -0.585 0.829 0.210
C 0.430 0.243 -0.725
N 0.639 -0.804 -1.344
N 1.689 1.181 -1.043
S -2.041 -0.197 0.442
C -1.269 -1.661 1.148
H -0.947 1.782 -0.178
H -0.114 1.038 1.175
H 1.781 0.097 -1.619
H 1.506 2.027 -1.576
H 2.311 1.391 -0.265
H -0.747 -1.412 2.071
H -2.075 -2.355 1.375
H -0.588 -2.103 0.425

14
product, 3 kcal/mol relative to the reactant
C -0.677 0.422 0.037
C 0.029 -0.452 -0.895
N 0.585 -1.175 -1.607
N 2.102 1.895 -0.938
S -2.249 -0.288 0.578
C -1.618 -1.780 1.361
H -0.892 1.368 -0.453
H -0.027 0.632 0.885
H 2.219 1.038 -1.463
H 2.122 2.651 -1.610
H 2.931 2.001 -0.367
H -0.958 -1.532 2.188
H -2.481 -2.320 1.745
H -1.099 -2.404 0.637

Bond lengths, start to saddle to product (Å; atoms in order): C2–N4 1.39, 1.60, 3.13; N3–H9 1.02, 1.48, 2.75; N4–H9 2.46, 1.23, 1.01